Retro-[4+2] cycloaddition, calculated barrier and reaction energy (gas phase, no zero-point energy; products apart; closed-shell steps only; from a machine-learned potential)

barrier, reaction energy in kcal/mol
N#CC1=NCNCC1=O → C=N.C=NC(=C=O)C#N: 59.3 ± 0.7, 41.6 ± 0.6
COC1=C(F)NCSC1 → C=C(OC)C(=N)F.C=S: 40.3 ± 0.6, 26.1 ± 0.6
CC1(C)OC=C(O)SS1 → CC(C)=S.O=CC(O)=S: 27.5 ± 0.6, 12.5 ± 0.6
CNC1=C=CC(O)CO1 → C#CC(=O)NC.C=CO: 35.3 ± 0.6, -5.6 ± 0.6
C/C=C1/C=COC(=O)O1 → CC=C=CC=O.O=C=O: 45.1 ± 0.4, 6.7 ± 0.4
CC1COC(Cl)=CN1 → C=CC.N=CC(=O)Cl: 49.9 ± 0.6, 13.3 ± 0.6
CC1=CNCNO1 → C=N.CC(=O)C=N: 30.2 ± 0.5, -15.4 ± 0.5
N#CN1CNCOC1 → C=O.C=[NH+]C[N-]C#N: 54.9 ± 0.6, 61.4 ± 0.6
CSC1CCN=CN1N → C=CSC.C=N/C=N/N: 55.5 ± 0.6, 39.0 ± 0.6
O=CCC1=C=CCCO1 → C#CC(=O)CC=O.C=C: 38.0 ± 0.4, 6.4 ± 0.4
CC[C@H]1C(=C=O)C=NO[C@@H]1C → C/C=C/CC.O=C=C=CN=O: 78.0 ± 2.1, 69.2 ± 2.2
CC1=NC(F)C=NS1 → CC#N.F/C=C\N=S: 61.5 ± 0.6, 45.4 ± 2.1